Computed reactions, easiest found (electronic energies, gas phase; reactants and products apart; closed-shell steps only; from a machine-learned potential)

# CN(C)C=N.CO

| product | barrier (kJ/mol) | reaction energy (kJ/mol) |
|---|---|---|
| COC(N)N(C)C | 139 ± 2 | -37 ± 2 |
| CNC.COC=N | 166 ± 2 | 14 ± 2 |
| CNC(O)N(C)C | 335 ± 2 | -55 ± 2 |

* * *

# C=C(C)C=N.S

| product | barrier (kJ/mol) | reaction energy (kJ/mol) |
|---|---|---|
| C/C(=C/N)CS | 79 ± 2 | -66 ± 2 |
| CC(C)(S)C=N | 184 ± 2 | -77 ± 2 |
| CC(C=N)CS | 224 ± 2 | -68 ± 2 |
| C=C(C)CNS | 277 ± 2 | -2 ± 2 |

* * *

# CC(C)C1NCCO1

| product | barrier (kJ/mol) | reaction energy (kJ/mol) |
|---|---|---|
| CC(C)/C=N/CCO | 234 ± 2 | 23 ± 2 |
| CC(C)/C=N\CCO | 247 ± 3 | 35 ± 2 |
| CC(C)=COCCN | 334 ± 2 | 57 ± 2 |
| C=CNC(O)C(C)C | 356 ± 2 | 14 ± 2 |
| CC1(C)CNCCO1 | 400 ± 2 | -2 ± 2 |
| C1=NCCO1.CCC | 407 ± 2 | 46 ± 2 |
| C=NC(OC)C(C)C | 467 ± 2 | 67 ± 2 |

* * *

# CC1=CC(C)=C(S)CNC1

| product | barrier (kJ/mol) | reaction energy (kJ/mol) |
|---|---|---|
| CC1=CC(C)CNC=C1S | 138 ± 3 | -20 ± 3 |
| CC1=CNCC(S)C(C)=C1 | 145 ± 3 | -30 ± 3 |
| CC1=CC(C)CNCC1=S | 248 ± 3 | 0 ± 3 |
| C=C(C)C/C(C)=C(/S)C=N | 277 ± 3 | 16 ± 3 |
| C=C(S)C(=C)/C=C(/C)CN | 327 ± 3 | 59 ± 3 |

* * *

# C=C1CC2(CC2)O1

| product | barrier (kJ/mol) | reaction energy (kJ/mol) |
|---|---|---|
| C=C1CC1.C=C=O | 261 ± 2 | 71 ± 1 |
| C=C=C.O=C1CC1 | 336 ± 2 | 138 ± 1 |
| C#CCC1(O)CC1 | 357 ± 1 | 20 ± 1 |

* * *

# C1=CCC=C1.N=Cc1ccc(N)cc1

| product | barrier (kJ/mol) | reaction energy (kJ/mol) |
|---|---|---|
| N=CC1=C[C@@H]2[C@H]3C=C[C@H](C3)[C@]2(N)C=C1 | 152 ± 5 | 35 ± 4 |
| N=C(c1ccc(N)cc1)C1C=CCC1 | 193 ± 4 | -85 ± 4 |
| Nc1ccc(/C=N\C2C=CCC2)cc1 | 224 ± 4 | -46 ± 4 |
| N=Cc1ccc(NC2CC=CC2)cc1 | 239 ± 4 | -57 ± 4 |

* * *

# C#CC=N.CN

| product | barrier (kJ/mol) | reaction energy (kJ/mol) |
|---|---|---|
| [CH-]=C(C=N)[NH2+]C | 125 ± 2 | 104 ± 2 |

* * *

# CC(=O)O.COCC=N

| product | barrier (kJ/mol) | reaction energy (kJ/mol) |
|---|---|---|
| CO/C=C/NC(C)(O)O | 156 ± 3 | 18 ± 3 |
| COC/C=N\C(C)=O.O | 194 ± 3 | 29 ± 3 |